Computed reactions, easiest found (gas phase, no zero-point energy; reactants and products apart; closed-shell steps only)

# CCC[NH+]1N(C)[B-]1(S)CCO

| product | barrier (kcal/mol) | reaction energy (kcal/mol) | kind |
|---|---|---|---|
| CCCNB(CCO)N(C)S | 41.6 ± 2.1 | -28.4 ± 0.8 |  |

# CC(Cl)=C(O)O.O/C=C(/Cl)C=S

| product | barrier (kcal/mol) | reaction energy (kcal/mol) | kind |
|---|---|---|---|
| C[C@@](Cl)(C(=O)O)[C@H](O)/C(Cl)=C\S | 10.4 ± 0.9 | -31.7 ± 0.8 | addition |
| C=C(Cl)C(O)(O)C(S)/C(Cl)=C\O | 26.6 ± 0.9 | -6.1 ± 0.8 | addition |
| C/C(Cl)=C(\O)OC(S)/C(Cl)=C\O | 39.0 ± 0.8 | +2.9 ± 0.8 | addition |

# C=C(C)[C@@H](C)[C@]1(O)CS1

| product | barrier (kcal/mol) | reaction energy (kcal/mol) | kind |
|---|---|---|---|
| C=C(C)C(C)C(=O)CS | 28.6 ± 0.6 | -8.4 ± 0.6 |  |
| C=C(C)[C@@H](C)[C@@H](O)C=S | 47.2 ± 0.7 | +4.5 ± 0.6 |  |
| CC=C(C)C.O=C1CS1 | 47.7 ± 0.7 | +18.1 ± 0.7 |  |
| C/C=C(/C)CCC(O)=S | 48.4 ± 0.7 | -12.9 ± 0.6 |  |
| C=C(C)C(C)C(=O)SC | 55.7 ± 2.1 | -16.4 ± 0.6 |  |
| C=C(C)/C(C)=C1\CS1.O | 81.3 ± 0.6 | +16.9 ± 0.6 | loss of water |

# C=C1OC(C)N1O

| product | barrier (kcal/mol) | reaction energy (kcal/mol) | kind |
|---|---|---|---|
| C/C=N/O.C=C=O | 35.6 ± 0.5 | -3.9 ± 0.5 | retro-[2+2] cycloaddition |
| C/C=N\O.C=C=O | 36.3 ± 0.5 | -3.9 ± 0.5 | retro-[2+2] cycloaddition |
| C=C=NO.CC=O | 52.1 ± 0.5 | +14.3 ± 0.5 | retro-[2+2] cycloaddition |
| C=C1OC(C)[NH+]1[O-] | 52.5 ± 0.5 | +23.8 ± 0.5 | [1,2] hydrogen shift |

# CCC(=O)C1=CCCSC1

| product | barrier (kcal/mol) | reaction energy (kcal/mol) | kind |
|---|---|---|---|
| CCC1=C2CSCCC2O1 | 54.0 ± 0.7 | +27.8 ± 0.7 | ring closure (ring of 4) |
| C=CC(=C)C(=O)CC.C=S | 55.0 ± 0.7 | +51.2 ± 0.7 | retro-[4+2] cycloaddition |
| C=C/C=C(\CS)C(=O)CC | 65.2 ± 0.7 | +17.1 ± 0.7 |  |
| CC/C([O-])=C1\CCC=[S+]C1 | 68.5 ± 0.7 | +50.0 ± 2.1 | hydrogen shift |
| C/C=C(\O)C1=CCCSC1 | 71.2 ± 0.7 | +11.4 ± 0.7 | [1,3] hydrogen shift |
| CC/C(O)=C1/CS[C@@H]2C[C@H]12 | 93.7 ± 0.7 | +22.5 ± 0.7 |  |

# C[C@@H]1OC[C@@H](F)C(O)=C1Cl

| product | barrier (kcal/mol) | reaction energy (kcal/mol) | kind |
|---|---|---|---|
| CC1=C(Cl)C(O)=CCO1.F | 66.7 ± 0.7 | +10.7 ± 0.7 | loss of hydrogen fluoride |
| C=C/C(Cl)=C(/O)C(F)CO | 73.2 ± 0.7 | +12.2 ± 0.7 |  |
| C[C@@H]1OC[C@@H](F)C(=O)[C@@H]1Cl | 75.4 ± 0.7 | -4.5 ± 0.7 |  |
| C/C=C(/Cl)[C@@H](O)[C@H](F)C=O | 78.0 ± 0.7 | +10.5 ± 0.7 |  |
| CC1=CC(=O)C(F)CO1.Cl | 87.6 ± 0.7 | +0.3 ± 0.7 | loss of hydrogen chloride |